Calculated relative energies of isomers, kJ/mol (gas phase, electronic energies; best shapes found; ±2 kJ/mol)

isomer,energy
CC(C)=C/C=C(/O)[SiH3],0
C=C(C)[C@H]1C[C@@H](O)[SiH2]1,21
C=C(C)/C=C/C(O)[SiH3],25
CC(C)=C[C@H]1[SiH2][C@@H]1O,80